Calculated relative energies of isomers, eV (electronic energies, gas phase; best shapes found; machine-learned potential, ±0.02 eV)

| isomer | energy |
|---|---|
| C#CC/C(=C/O)C(C)=O | 0.00 |
| C#CCC(=O)/C(C)=C\O | 0.09 |
| C[C@]12O[C@]13CC=CO[C@@H]32 | 1.83 |
| C=C1C[C@@]23O[C@]2(C)[C@H]3O1 | 2.26 |
| C#CC[C@@]12O[C@]1(C)[C@H]2O | 2.95 |
| C#CC[C@@]12[OH+][C@]1(C)[C-]2O | 5.88 |

| isomer | energy |
|---|---|
| CN1CN2COC1(Br)C2 | 0.00 |
| CC12CN(CO1)CN2Br | 0.39 |
| CC1=NOCN(CBr)C1 | 0.72 |
| CC1(Br)CN2CON1C2 | 0.93 |
| C=C(Br)CN1CNOC1 | 1.65 |

| isomer | energy |
|---|---|
| CC1=C(ON)[C@@H](C)O[C@@H]1C | 0.00 |
| C/C=C(/C)C(ON)C(C)=O | 0.04 |
| C=C1[C@@H](ON)[C@H](C)O[C@@H]1C | 0.15 |

| isomer | energy |
|---|---|
| CC(=O)C/C(O)=C/C(=O)OO | 0.00 |
| CC(=O)CC(=O)CC(=O)OO | 0.04 |
| CC(=O)C/C(O)=C\C(=O)OO | 0.23 |
| CC(=O)CC(=O)/C=C(\O)OO | 0.73 |
| C=C1CC(O)(CC(=O)OO)O1 | 1.00 |